Calculated reactions (electronic energies, gas phase; relative to separate molecules; machine-learned potential, ±3 kJ/mol)

C=C1CC1N=O.N=C(Cl)CCCl

| product | barrier (kJ/mol) | kind |
|---|---|---|
| N[C@](Cl)(CCCl)CC1=C[C@H]1N=O | 179 | addition |

* * *

[C-]#[N+]/C([O-])=C/c1ccncc1

| product | barrier (kJ/mol) | kind |
|---|---|---|
| O=C1N=[C-]C1c1ccncc1 | 176 | ring closure (ring of 4) |

* * *

CN/C(CN)=C(/C)C(C)=O

| product | barrier (kJ/mol) | kind |
|---|---|---|
| C/N=C(CN)/C(C)=C(/C)O | 32 | [1,5] hydrogen shift |

* * *

CS[C@H](C)[C@](F)(Cl)CN

| product | barrier (kJ/mol) | kind |
|---|---|---|
| CS[C@@](F)(CN)[C@H](C)Cl | 201 |  |
| CSC(C)/C(F)=C\N.Cl | 214 | loss of hydrogen chloride |
| CS[C@H](C)[C@](N)(F)CCl | 227 |  |
| CS/C(C)=C(\F)CN.Cl | 230 | loss of hydrogen chloride |
| CSC(C)/C(F)=C/N.Cl | 232 | loss of hydrogen chloride |
| CS/C(C)=C(/Cl)CN.F | 258 | loss of hydrogen fluoride |
| CSC(C)/C(Cl)=C\N.F | 274 | loss of hydrogen fluoride |

* * *

C=C(OC)O/C(=C/C)CCl

| product | barrier (kJ/mol) | kind |
|---|---|---|
| CC#CCCl.COC(C)=O | 206 |  |
| CC=C=CCl.COC(C)=O | 207 |  |

* * *

CC1=CC1C=S.O=c1ccso1

| product | barrier (kJ/mol) | kind |
|---|---|---|
| C[C@]12SC=C[C@H]1[C@@H]2C=S.O=C=O | 67 |  |
| C=C1[C@H]([C@H]2CC(=O)OS2)[C@H]1C=S | 143 | addition |
| CC1=C(C=S)[C@H]1[C@]1(O)C=CSO1 | 199 | addition |
| CC1=C(C=S)[C@H]1O[C@@H]1C=CSO1 | 220 | addition |

* * *

OC1=N[C@H]2N[C@@]2(O)S1

| product | barrier (kJ/mol) | kind |
|---|---|---|
| N=C(O)/C=N\C(O)=S | 106 |  |
| NC1N=C(O)SC1=O | 168 |  |
| O=C1N[C@H]2N[C@@]2(O)S1 | 179 | [1,3] hydrogen shift |
| OC1=NC=NC(O)S1 | 201 |  |
| O=C=N[C@H]1N[C@@]1(O)S | 256 |  |

* * *

N=C1OCC1C(N)=S

| product | barrier (kJ/mol) | kind |
|---|---|---|
| N=C(S)C1COC1=N | 176 | [1,3] hydrogen shift |
| N=C=S.NC1=CCO1 | 193 |  |
| C=CC(N)=S.N=C=O | 212 | retro-[2+2] cycloaddition |
| C=O.N=C=CC(N)=S | 275 | retro-[2+2] cycloaddition |
| N#CC(CO)C(N)=S | 301 |  |